Isomers, calculated energies in kcal/mol (gas phase, no zero-point energy; best shapes found)

O=CCC(S)CF  0.0
O[C@@H]1C[C@H](CF)S1  3.7 ± 0.5
O/C=C\C(S)CF  6.7 ± 0.5
O/C=C/C(S)CF  8.8 ± 0.5

---

CC#C[C@@H]1C=CO[C@H](O)C1  0.0
CC#CC(CC=O)CC=O  2.2 ± 0.4
C=C=C1OCCC1CC=O  6.1 ± 0.4
CC#CC(/C=C\O)CC=O  7.0 ± 0.4
C=COC(C)=C=CCC=O  20.8 ± 0.4
CC1=C=C(CC=O)CC1O  39.6 ± 2.0

---

C=CC1=CC1OC  0.0
C=CC1(OC)C=C1  4.0 ± 0.3
C/C=C1C=C/1OC  6.2 ± 0.3

---

OC[C@@]1(O)CS[C@H](O)O1  0.0
O=COC(O)(CO)CS  0.2 ± 0.6
O=CSCC(O)(O)CO  0.6 ± 0.6
O=C(CO)CSC(O)O  7.6 ± 0.6

---

C/C=C(/C)CCF  0.0
C=C(CC)CCF  1.7 ± 0.5
C=CC(C)CCF  2.9 ± 0.5
C[C@@H]1C[C@@H]1CCF  8.8 ± 0.5

---

CC(CF)CC(=O)F  0.0
CC(CC=O)C(F)F  11.7 ± 0.6
C[C@@H](F)[C@@H](F)CC=O  17.6 ± 0.6
CC(/C=C/O)C(F)F  19.6 ± 0.6
CC(/C=C\O)C(F)F  19.9 ± 0.6